[1,3] hydrogen shift, calculated barrier (gas phase, electronic energies; closed-shell steps only; ±0.03 eV)

(barrier; eV)
N#C[C@H]1C(=O)NC(=O)[C@@H]1CF → N#C[C@H]1C(=O)N=C(O)[C@@H]1CF: 2.51
OC1C=C(SCl)NP1 → [O-]C1CC(SCl)=[NH+]P1: 2.39
N#Cc1ccc([C@H]2C(=O)NC(=O)[C@H]2S)cc1 → N#Cc1ccc([C@H]2C(O)=NC(=O)[C@H]2S)cc1: 2.37
CP(C)[C@H]1C(=O)NC(=O)[C@H]1CF → CP(C)[C@H]1C(=O)N=C(O)[C@H]1CF: 2.50
CCPC([SiH3])C(C)=O → CCP/C([SiH3])=C(\C)O: 2.60
O=C1C=C(O)N=NC1 → Oc1cnnc(O)c1: 2.27